[R]C(CS(C)(=O)=O)C(=O)[O-] ([1,3] hydrogen shift): calculated barriers against R (gas phase, electronic energies; lowest routes found; machine-learned potential)

R = methyl: CC(CS(C)(=O)=O)C(=O)[O-] → C/C(CS(C)(=O)=O)=C(/[O-])O

| R | barrier (kJ/mol) | reaction energy (kJ/mol) |
|---|---|---|
| 4-(trifluoromethyl)phenyl | 193 ± 6 | +29 ± 6 |
| dimethylphosphino | 200 ± 4 | +51 ± 4 |
| cyano | 208 ± 3 | +15 ± 3 |
| H | 219 ± 3 | +71 ± 3 |
| mercapto | 222 ± 3 | +59 ± 3 |
| silyl | 226 ± 3 | +37 ± 3 |
| methyl | 228 ± 3 | +77 ± 3 |